Calculated relative energies of isomers, kJ/mol (electronic energies, gas phase; best shapes found; ±3 kJ/mol)

CC1=CCOS(=O)(=O)O1 < C/C=C1/COS(=O)(=O)O1 < C/C=C1\COS(=O)(=O)O1 < CC#CCOS(=O)(=O)O < C=C=C(C)OS(=O)(=O)O < CC#CC[OH+]S(=O)(=O)[O-]
0, 29, 32, 106, 112, 164

CB1OC[C@H](C)C[C@@H]1CN < C/C=C/C(CN)B(C)OC < COB(C)C(C)/C=C/CN
0, 89, 97